Computed barriers and reaction energies (gas phase, no zero-point energy; reactants and products apart; closed-shell steps only)

C[BH2:3].C[C:1](=O)[F:2]>>C[BH:3][F:2].C[CH:1]=O
broken C1–F2, B3–H4; formed C1–H4, F2–B3
energy change -148 ± 2 kJ/mol, barrier 50 ± 2 kJ/mol

C[C:1](=[O:2])[F:3].[CH3:4][BH2:5]>>C[C:1](=[OH+:2])[CH2:4][BH2-:5][F:3]
broken C1–F3, C4–H6; formed C1–C4, O2–H6, F3–B5
energy change -97 ± 2 kJ/mol, barrier 253 ± 2 kJ/mol

C[BH2:3].O=[C:1](CCCl)[F:2]>>C[BH:3][F:2].O=[CH:1]CCCl
broken C1–F2, B3–H4; formed C1–H4, F2–B3
energy change -152 ± 2 kJ/mol, barrier 59 ± 2 kJ/mol

F[C:1](CCCl)=[O:2].[CH3:3][BH2:4]>>F[C:1](CCCl)([O:2][BH2:4])[CH3:3]
broken C3–B4; formed C1–C3, O2–B4
energy change -158 ± 2 kJ/mol, barrier 88 ± 2 kJ/mol

C[BH2:2].O=C(F)C[CH2:1]Cl>>C[BH:2][CH:1](Cl)CC(=O)F.[H:3][H:4]
broken C1–H3, B2–H4; formed C1–B2, H3–H4
energy change -2 ± 2 kJ/mol, barrier 102 ± 2 kJ/mol

C[BH2:2].O=C(F)[CH2:1]CCl>>C[BH:2][CH:1](CCl)C(=O)F.[H:3][H:4]
broken C1–H3, B2–H4; formed C1–B2, H3–H4
energy change 5 ± 2 kJ/mol, barrier 105 ± 2 kJ/mol

O=[C:1](CCCl)[F:2].[CH3:3][BH2:4]>>O=[C:1](CCCl)[CH3:3].[F:2][BH2:4]
broken C1–F2, C3–B4; formed C1–C3, F2–B4
energy change -126 ± 2 kJ/mol, barrier 121 ± 2 kJ/mol

O=C(F)[CH2:1]CCl.[CH3:2][BH2:3]>>O=C(F)[CH:1](CCl)[BH2:3].[CH4:2]
broken C1–H4, C2–B3; formed C1–B3, H4–C2
energy change -6 ± 2 kJ/mol, barrier 151 ± 2 kJ/mol

CSC[C:1](F)=[O:2].C[P:4](C)(C)=[CH2:3]>>CSC[C:1]1(F)[O:2][P:4](C)(C)(C)[CH2:3]1
formed C1–C3, O2–P4
energy change -115 ± 3 kJ/mol, barrier -7 ± 3 kJ/mol

C[P:3](C)(C)=[CH2:2].O=C(F)CS[CH3:1]>>C[P:3](C)(C)([CH2:1]SCC(=O)F)[CH3:2]
broken C1–H4; formed C1–P3, H4–C2
energy change 3 ± 3 kJ/mol, barrier 121 ± 3 kJ/mol

CC(=O)C[C:1](F)=[O:2].C[P:4](C)(C)=[CH2:3]>>CC(=O)C[C:1]1(F)[O:2][P:4](C)(C)(C)[CH2:3]1
formed C1–C3, O2–P4
energy change -121 ± 4 kJ/mol, barrier -12 ± 4 kJ/mol

C[P:4](C)(C)=[CH2:3].O=C(F)CC([CH3:1])=[O:2]>>C[P:4](C)(C)([O:2]C(CC(=O)F)=[CH2:1])[CH3:3]
broken C1–H5; formed O2–P4, H5–C3
energy change -72 ± 4 kJ/mol, barrier 25 ± 4 kJ/mol

C[P:4](C)(C)=[CH2:3].O=CC[C:1](F)=[O:2]>>C[P:4]1(C)(C)[O:2][C:1](F)(CC=O)[CH2:3]1
formed C1–C3, O2–P4
energy change -124 ± 3 kJ/mol, barrier -30 ± 3 kJ/mol

C=[P:3](C)(C)[CH3:4].O=CC[C:1](F)=[O:2]>>C=[P:3](C)(C)[O:2][C:1](F)(CC=O)[CH3:4]
broken P3–C4; formed C1–C4, O2–P3
energy change -105 ± 3 kJ/mol, barrier 256 ± 4 kJ/mol

C=P(C)(C)[CH3:3].O=C(F)C[CH:1]=[O:2]>>C=P(C)(C)[CH2:3][CH:1](CC(=O)F)[OH:2]
broken C3–H4; formed C1–C3, O2–H4
energy change -97 ± 3 kJ/mol, barrier 322 ± 3 kJ/mol

CS(=O)C[C:1](F)=[O:2].C[P:4](C)(C)=[CH2:3]>>CS(=O)C[C:1]1(F)[O:2][P:4](C)(C)(C)[CH2:3]1
formed C1–C3, O2–P4
energy change -138 ± 4 kJ/mol, barrier -19 ± 4 kJ/mol

C[C:1](F)=[O:2].O=[N+:4]([O-])[OH:3]>>C[C:1](F)([O:2][N+:4](=O)[O-])[OH:3]
broken O3–N4; formed C1–O3, O2–N4
energy change -10 ± 2 kJ/mol, barrier 190 ± 2 kJ/mol

C[C:1](=O)[F:2].O=[N+:3](O)[O-:4]>>C[C:1](=O)[O:4][F:2].O=[N:3]O
broken C1–F2, N3–O4; formed C1–O4, F2–O4
energy change 227 ± 2 kJ/mol, barrier 399 ± 2 kJ/mol

CN(C)C[C:1](F)=[O:2].C[N+](=[CH2:3])[O-:4]>>CN(C)C[C:1]1(F)[O:2][CH2:3]N(C)[O:4]1
formed C1–O4, O2–C3
energy change -57 ± 4 kJ/mol, barrier 46 ± 3 kJ/mol

CN(C)[CH2:1]C(F)=[O:2].C[N+](=[CH2:3])[O-:4]>>CN(C)/[CH:1]=C(/F)[O:2][CH2:3]N(C)[OH:4]
broken C1–H5; formed O2–C3, H5–O4
energy change 46 ± 3 kJ/mol, barrier 136 ± 3 kJ/mol

COC[C:1](=O)[F:2].C[N+](=[CH2:3])[O-:4]>>COC[C:1](=O)[O:4]N(C)[CH2:3][F:2]
broken C1–F2; formed C1–O4, F2–C3
energy change -54 ± 3 kJ/mol, barrier 108 ± 3 kJ/mol

C[N+](=[CH2:3])[O-:4].OC[C:1](F)=[O:2]>>CN1[CH2:3][O:2][C:1](F)(CO)[O:4]1
formed C1–O4, O2–C3
energy change -63 ± 3 kJ/mol, barrier 29 ± 3 kJ/mol

C[N+](=[CH2:3])[O-:4].O=C(F)[CH2:1][OH:2]>>CN([CH2:3][OH+:2]/[CH:1]=C(\[O-])F)[OH:4]
broken C1–H5; formed O2–C3, H5–O4
energy change 157 ± 3 kJ/mol, barrier 161 ± 3 kJ/mol

CSC[C:1](=O)[F:2].C[N+](=[CH2:3])[O-:4]>>CSC[C:1](=O)[O:4]N(C)[CH2:3][F:2]
broken C1–F2; formed C1–O4, F2–C3
energy change -79 ± 3 kJ/mol, barrier 114 ± 3 kJ/mol

C=[N+](C)[O-:4].C[S:3][CH2:1][C:2](=O)F>>C=[N+](C)[O:4][CH2:1][C:2]([O-])(F)[S:3]C
broken C1–S3; formed C1–O4, C2–S3
energy change 144 ± 3 kJ/mol, barrier 181 ± 3 kJ/mol

C[N+](=[CH2:5])[O-:6].C[S:4][CH2:1][C:2](F)=[O:3]>>CN1[CH2:5][O:3][C:2](F)([S:4]C)[CH2:1][O:6]1
broken C1–S4; formed C1–O6, C2–S4, O3–C5
energy change -21 ± 3 kJ/mol, barrier 183 ± 3 kJ/mol

C=[N+:2](C)[O-:3].C[S:1]CC(=O)F>>C=[N:2]C.C[S:1](CC(=O)F)=[O:3]
broken N2–O3; formed S1–O3
energy change -63 ± 3 kJ/mol, barrier 203 ± 3 kJ/mol

C=[N+:3](C)[O-:4].CS[CH2:1][C:2](=O)F>>C=[N:3]C.CS[CH2:1][O:4][C:2](=O)F
broken C1–C2, N3–O4; formed C1–O4, C2–O4
energy change -136 ± 3 kJ/mol, barrier 213 ± 3 kJ/mol

C[N+](=[CH2:3])[O-:4].O=C(F)COc1cc[cH:1][cH:2]c1>>CN1[CH2:3][C@H:1]2C=CC(OCC(=O)F)=C[C@H:2]2[O:4]1
formed C1–C3, C2–O4
energy change 4 ± 5 kJ/mol, barrier 101 ± 5 kJ/mol

C=[N+:3](C)[O-:4].F[C:1](COc1ccccc1)=[O:2]>>C=[N:3]C.F[C:1]1(COc2ccccc2)[O:2][O:4]1
broken N3–O4; formed C1–O4, O2–O4
energy change 186 ± 4 kJ/mol, barrier 190 ± 4 kJ/mol